Computed reactions, easiest found (electronic energies, gas phase; products apart; machine-learned potential, ±0.8 kcal/mol)

reactant: Cc1ccc(CC(=O)Cl)cc1
product: Cc1ccc(C=C=O)cc1.Cl
barrier: 44.5 kcal/mol
reaction energy: 25.8 kcal/mol

reactant: Cc1ccc(CC(=O)Cl)cc1
product: Cc1ccc(C(Cl)C=O)cc1
barrier: 69.5 kcal/mol
reaction energy: 14.1 kcal/mol

reactant: Cc1ccc(CC(=O)Cl)cc1
product: Cc1ccc(/C=C(/O)Cl)cc1
barrier: 72.8 kcal/mol
reaction energy: 17.7 kcal/mol

reactant: Cc1ccc(CC(=O)Cl)cc1
product: CC1=CC/C(=C\C(=O)Cl)C=C1
barrier: 88.8 kcal/mol
reaction energy: 24.4 kcal/mol

reactant: Cc1ccc(CC(=O)Cl)cc1
product: C=C1C=CC(CC(=O)Cl)C=C1
barrier: 99.1 kcal/mol
reaction energy: 28.2 kcal/mol